Calculated relative energies of isomers, eV (gas phase, no zero-point energy; best shapes found; from a machine-learned potential, ±0.02 eV)

C[C@H]1C[C@@H](F)C(C)(C)C1  0.00
C=C(C)C(F)CC(C)C  0.73
CC(C)[C@H]1C[C@@H](C)[C@H]1F  0.88
CC(C)C[C@]1(F)C[C@@H]1C  1.08

CC(S)(C(=O)O)C(=O)F  0.00
C[C@]1(C(=O)O)S[C@]1(O)F  0.62
C[C@]1(S)C(=O)O[C@@]1(O)F  0.67
C[C@]1(C(=O)O)S[C@@]1(O)F  0.84

CC1=C2C(CC1)CON2C  0.00
CON(C)C1=CCC=C1C  0.38
CON(C)C1=C(C)CC=C1  0.46
CON(C)C1=C(C)C=CC1  0.47

C=C(O)/C(C)=N\OC  0.00
C=C(O)C(=C)NOC  0.65
CONC1=C(O)CC1  1.04
C=C([O-])/C(C)=[NH+]/OC  1.63

C/C=C1\BCOCC1  0.00
C/C=C(\BC=O)CC  0.26
C=C/C(BCO)=C/C  0.49
C=[O+][BH-]1CC/C1=C/C  1.17
C/C=C1\[BH2-]C[O+]=CC1  1.63

C[C@H]1CCC(=O)[C@H]1S  0.00
CC1CCC(O)=C1S  0.25
CCC(C)C(S)=C=O  0.93

C=C=C/C=C/CBr  0.00
C=C=C/C=C\CBr  0.05
CC1=CC1/C=C\Br  0.85
CC1=C2[C@H]1[C@H]2CBr  1.81

CC[C@H]1CCC(=O)[C@H](Cl)C1  0.00
CC[C@H]1CC=C(O)[C@H](Cl)C1  0.36
CCC(CC=C=O)CCCl  1.12

CCCC(=O)C#N  0.00
CC1CC(=O)C1=N  0.63
C=CCC(=O)C=N  0.74
CC(C=N)C=C=O  0.74
CC1C=C(O)C1=N  1.00
C=CCC(O)=C=N  1.72

C=CC(O)(O)CF  0.00
OC1(O)CC1CF  0.42
C[C@H]1O[C@]1(O)CF  0.45